Computed reactions, easiest found (gas phase, electronic energies; products apart; ±0.7 kcal/mol)

Reactions of C=NOC(=O)CCC(=O)O
1. C#N.O=C(O)CCC(=O)O; activation energy 36.7 kcal/mol, reaction energy -31.4 kcal/mol  (loss of hydrogen cyanide)
2. C=NOC1(O)CCC(=O)O1; activation energy 47.7 kcal/mol, reaction energy 4.5 kcal/mol
3. C=NOC1=CCC(O)(O)O1; activation energy 57.1 kcal/mol, reaction energy 33.1 kcal/mol
4. N=COC(=O)CCC(=O)O; activation energy 80.6 kcal/mol, reaction energy -36.9 kcal/mol

* * *

Reactions of C#CCCC(=O)ON=C
1. C#CCCC(=O)O.C#N; activation energy 36.1 kcal/mol, reaction energy -32.9 kcal/mol  (loss of hydrogen cyanide)
2. C#CC/C=C(/O)ON=C; activation energy 74.2 kcal/mol, reaction energy 22.7 kcal/mol  ([1,3] hydrogen shift)
3. C#CCC=C=O.CN=O; activation energy 80.7 kcal/mol, reaction energy 48.8 kcal/mol
4. C=NOC12CCC1=CO2; activation energy 90.7 kcal/mol, reaction energy 51.4 kcal/mol

* * *

Reactions of CS(=O)CC(=O)O/N=C\c1cccs1
1. C[S+](O)/C=C(\[O-])O/N=C\c1cccs1; activation energy 44.2 kcal/mol, reaction energy 13.3 kcal/mol  ([1,3] hydrogen shift)
2. C[S+](O)/C=C(/[O-])O/N=C\c1cccs1; activation energy 44.4 kcal/mol, reaction energy 18.2 kcal/mol  ([1,3] hydrogen shift)

* * *

Reactions of CC(=O)O/N=C/CCl
1. CC(=O)O.N#CCCl; activation energy 37.7 kcal/mol, reaction energy -30.8 kcal/mol  (loss of acetic acid)
2. C=C(O)O/N=C/CCl; activation energy 74.0 kcal/mol, reaction energy 22.7 kcal/mol  ([1,3] hydrogen shift)

* * *

Reactions of CC(C)(C)/C=N/OC(=O)CCO
1. C=C(O)O/N=C/C(C)(C)C.C=O; activation energy 50.0 kcal/mol, reaction energy 42.7 kcal/mol  (loss of formaldehyde)
2. CC(C)(C)CN=O.O=C=CCO; activation energy 85.2 kcal/mol, reaction energy 53.0 kcal/mol
3. C=O.CC(=O)O/N=C/C(C)(C)C; activation energy 95.4 kcal/mol, reaction energy 20.5 kcal/mol  (loss of formaldehyde)

* * *

Reactions of COCC(=O)O/N=C/Br
1. COCC(=O)O.N#CBr; activation energy 37.2 kcal/mol, reaction energy -28.5 kcal/mol

* * *

Reactions of COC(=O)/C=N/OC(=O)CS(C)=O
1. COC(=O)C#N.CS(=O)CC(=O)O; activation energy 35.7 kcal/mol, reaction energy -31.8 kcal/mol
2. COC(=O)/C=N/O/C([O-])=C/[S+](C)O; activation energy 42.1 kcal/mol, reaction energy 12.9 kcal/mol  ([1,3] hydrogen shift)
3. CO/C([O-])=C\[NH+]=O.CS(=O)C=C=O; activation energy 42.9 kcal/mol, reaction energy 36.5 kcal/mol
4. COC(=O)/C=N/O/C([O-])=C\[S+](C)O; activation energy 43.3 kcal/mol, reaction energy 12.5 kcal/mol  ([1,3] hydrogen shift)
5. CO/C([O-])=C/[NH+]=O.CS(=O)C=C=O; activation energy 43.6 kcal/mol, reaction energy 34.9 kcal/mol
6. [CH2-][S+](O)CC(=O)O/N=C/C(=O)OC; activation energy 51.9 kcal/mol, reaction energy 28.7 kcal/mol  ([1,3] hydrogen shift)

* * *

Reactions of C=C/C=N\OC(=O)CS
1. C=C/C=N\OC1(O)CS1; activation energy 40.6 kcal/mol, reaction energy 17.9 kcal/mol
2. O=N/C=C\CC(=O)CS; activation energy 51.3 kcal/mol, reaction energy 18.5 kcal/mol  ([1,5] shift of a group)
3. C=CCN=O.O=C=CS; activation energy 79.0 kcal/mol, reaction energy 51.4 kcal/mol